Calculated reactions, lowest barriers found (electronic energies, gas phase; reactants and products apart; closed-shell steps only; ±1 kcal/mol)

C/C(F)=C/N.C[C@H]1[C@@H](C)N1C
- C[C@H]1[C@@H](C)N1C[C@](C)(F)[CH-][NH3+]: energy change 31.0 kcal/mol, barrier 76.3 kcal/mol

O=C(/C=C(\O)[N+](=O)[O-])Cc1ccco1
- O=C(/C=C(\O)Cc1ccco1)[N+](=O)[O-]: energy change -5.1 kcal/mol, barrier 4.1 kcal/mol
- O=C=CC(=O)Cc1ccco1.O=NO: energy change 9.7 kcal/mol, barrier 22.7 kcal/mol